Calculated relative energies of isomers, kcal/mol (gas phase, no zero-point energy; best shapes found; ±0.4 kcal/mol)

CCCC(CC)OC(C)=O  0.0
CCCC(O)(CC)C(C)=O  8.6
CCCC(C)(O)C(=O)CC  11.6
CCC[C@]1(CC)O[C@@]1(C)O  27.9